Addition, calculated barrier and reaction energy (gas phase, electronic energies; relative to separate molecules; closed-shell steps only; ±0.8 kcal/mol)

(barrier, reaction energy; kcal/mol)
C1=COPO1.O=C1NN=C1F | FC1=NNC1OP1OC=CO1 | 25.3 | -36.3
C#CC(=S)N=C.CS/C(F)=N\O | C=NC(=S)/C=C/O/N=C(/F)SC | 46.1 | -38.8
C/C(C#N)=C/O.C/C=N/OCBr | C=C(C#N)C(O)N(CC)OCBr | 43.9 | 1.1
S=CC1=CC1.[SiH3]/C=C1/CN1 | [SiH3]C(SCC1=CC1)C1=NC1 | 12.1 | -23.0
C=NC=O.ClCCCCl | O/C=N\CC(CCl)CCl | 45.0 | -20.9
C=C(C)/C=C/C#N.[CH2-][S+](C)C | C/C(=C\[CH-]C#N)CC[S+](C)C | 13.3 | -8.6
C/C=N\CSN.S=C1CON1 | C[C@@H](/N=C\SN)S[C@@H]1CON1 | 33.2 | -12.7
C=CC/C=C/Cl.COCC#N | COCC(=N)C/C=C/C=C/Cl | 33.5 | -15.0
CNC(=O)CF.O=NC=C=CF | CN(C(=O)CF)C(/C=N\O)=C\F | 15.5 | -47.9
CC(P)=C=O.O[C@@H](P)[C@H]1CN1 | C[C@H](P)C(=O)O[C@@H](P)[C@H]1CN1 | 39.8 | -32.5
C=CC(=O)N=C.CNSCS | C=C/C(O)=N/CC(S)SNC | 41.6 | -19.2
CC1(ON)CS1.CO/C=N/S | CO[C@@H](NS)NO[C@@]1(C)CS1 | 44.6 | -10.4
S=CC1=CC1.[SiH3]/C=C1/CN1 | S/C=C1/CC1[SiH2]/C=C1/CN1 | 20.2 | -46.8
C#CC(=S)N=C.CS/C(F)=N\O | C#CC(S)(N=C)O/N=C(/F)SC | 35.5 | -6.1
CC1C=C1P.NOCNO | C[C@@H]1[C@H](P)[C@H]1ONCON | 50.4 | -37.4
C=C1CC1=C=O.O=Cn1o[nH][nH]o1 | O=CC1=C(CC(=O)n2o[nH][nH]o2)C1 | 35.0 | -22.1
C#CN=C=S.O=c1[nH][nH]nc1Cl | C=C(N=C=S)C1(Cl)N=NNC1=O | 21.6 | -45.6
CC1C(N)=C1N.N=CCC1CO1 | C[C@@H]1C(=N)[C@@]1(N)[C@@H](N)C[C@@H]1CO1 | 25.5 | -35.9
C/C(O)=N\C=O.C=CCC1CS1 | C[C@@H](C[C@H]1CS1)[C@@](C)(O)N=C=O | 39.0 | -29.9
C=CC/C=C/Cl.COCC#N | C=CCC(CCl)N=C=COC | 47.5 | 7.4
CCC(=N)[SiH3].O=C1N=NP1 | C/C=C(/[SiH3])NC1(O)N=NP1 | 20.4 | -13.7
C=C(Cl)/C=C\O.SNCCCl | C=C(Cl)CC(O)N(S)CCCl | 48.7 | -18.7
C/N=C/CNC.CC=C=C=CC | CC#C/C(=C\C)C(CNC)NC | 28.3 | -31.8
CC1(N)C=NC1.NC1=CCOS1 | C[C@@]1(N)CN[C@H]1[C@@H]1COSC1=N | 18.0 | -30.7
C1=COPO1.O=C1NN=C1F | O=C1NN(P2OC=CO2)C1F | 26.0 | -43.0